[1,3] hydrogen shift: 25 computed examples (gas phase, electronic energies; closed-shell steps only; machine-learned potential)

reaction energy, barrier in kcal/mol
CCC=C=C(NO)SN | CC/C=C\C(=N\O)SN | -25.9 ± 0.6 | 44.4 ± 0.7
CC1CCC(=O)N1 | CC1CC=C(O)N1 | 27.2 ± 0.5 | 77.6 ± 0.5
C=CCC(C)(C)C(=C)O | C=CCC(C)(C)C(C)=O | -11.0 ± 0.4 | 60.9 ± 0.4
CB(C)O/C=N/N | CB(C)OCN=N | 7.2 ± 0.5 | 69.1 ± 0.5
O=C1CCC(OC(F)(F)F)N1 | OC1=CCC(OC(F)(F)F)N1 | 26.9 ± 0.8 | 80.0 ± 0.8
O=C1CCC(C2CCC2)N1 | OC1=CCC(C2CCC2)N1 | 27.1 ± 0.7 | 77.4 ± 0.7
CC(O)C(=O)C=O | C/C(O)=C(\O)C=O | -3.1 ± 0.3 | 76.8 ± 0.3
N[C@H](S)[C@@H]1C=CN(C(=O)O)S1 | [NH3+][C@H]([S-])[C@@H]1C=CN(C(=O)O)S1 | 16.9 ± 0.8 | 30.2 ± 0.8
C=C[Si]1(C(C)=S)CCC1 | C=C[Si]1(C(=C)S)CCC1 | 0.5 ± 0.6 | 58.8 ± 0.6
CC(=O)C(C)(O)C(C)=C=O | C=C(O)C(C)(O)C(C)=C=O | 13.3 ± 0.4 | 73.1 ± 0.4
C=C(S)ONC | CNOC(C)=S | -16.9 ± 0.4 | 47.4 ± 0.4
CS(=O)(=O)C1CCC(=O)N1 | CS(=O)(=O)C1CC=C(O)N1 | 27.5 ± 0.7 | 80.2 ± 0.7
O=C(C/N=C/P)C(Cl)Cl | O=C(CNC=P)C(Cl)Cl | -5.6 ± 0.6 | 44.2 ± 0.7
CON(C)C(F)S | CO[NH+](C)C(F)[S-] | 20.3 ± 0.5 | 32.6 ± 0.5
S=CC1N=CCC=N1 | SC=C1N=CCC=N1 | -11.2 ± 0.6 | 54.4 ± 0.6
COCC1CCC(=O)N1 | COCC1CC=C(O)N1 | 26.7 ± 0.6 | 78.6 ± 0.6
NC(=O)C1CCC(=O)N1 | NC(=O)C1CC=C(O)N1 | 25.0 ± 0.6 | 77.0 ± 0.7
NC1=C=NC(O)CC1 | N=C1C=NC(O)CC1 | -42.6 ± 0.6 | 28.4 ± 0.6
O=C1CCC(Br)N1 | OC1=CCC(Br)N1 | 25.6 ± 0.5 | 79.4 ± 0.5
CCC1(N)BOCC1=S | CCC1(N)BOC=C1S | 4.1 ± 0.6 | 62.7 ± 0.6
C=C(C)C1CCC(=O)N1 | C=C(C)C1CC=C(O)N1 | 26.8 ± 0.6 | 77.3 ± 0.6
O=C1CCC([SiH3])N1 | OC1=CCC([SiH3])N1 | 26.5 ± 0.5 | 77.7 ± 0.5
O=CC=C=CCO | OC=C=C=CCO | 18.2 ± 0.3 | 65.9 ± 0.4
C=C(C)C1CCC(=O)N1 | C=C(C)C1CCC(O)=N1 | 11.8 ± 0.6 | 51.9 ± 0.6
O=C1CCC(CO)N1 | OCC1CCC(O)=N1 | 10.1 ± 0.6 | 50.8 ± 0.6